Ring closure (ring of 4): 6 computed examples (gas phase, electronic energies; closed-shell steps only; ±3 kJ/mol)

(barrier; kJ/mol)
- C=C(NN)/C(F)=C/OC → COC1CC(NN)=C1F: 145
- CCC(=C=O)/C(N)=N/C → CCC1=C(N)N(C)C1=O: 60
- C=C(OCC)C(C)=N → CCOC1=C(C)NC1: 241
- S=C(Cl)C#CC#CNBr → ClC1=C=C(C#CNBr)S1: 257
- CC(C)=C(F)C(=O)Cl → CC1(C)OC(Cl)=C1F: 253
- C=C(C)C1=C(C)N=CC1 → CC1=C2CC=NC2(C)C1: 216